Addition: 15 computed examples (gas phase, no zero-point energy; relative to separate molecules; closed-shell steps only)

(barrier, reaction energy; kJ/mol)
C=C(Cl)CO.CC(O)(Cl)CS>>C[C@@](Cl)(CO)O[C@](C)(Cl)CS  210 ± 3  -64 ± 3
C1=CO[SiH2]C1.C[C@@H]1C(=S)[C@H]1Br>>C[C@H]1[C@H](Br)[C@]1(S)[C@H]1C=C[SiH2]O1  56 ± 3  -148 ± 3
C=C=NC1C=C1.FC1C=CN1>>C=C=N[C@@H]1C[C@@H]1[C@@H]1C=N[C@@H]1F  125 ± 3  -238 ± 3
CC(O)(O)P.NC(S)=C=C=O>>CC(O)(P)OC(=O)/C=C(/N)S  96 ± 3  -186 ± 3
CC(O)(O)P.NC(S)=C=C=O>>CC(O)(O)P/C(C=O)=C(\N)S  198 ± 3  -172 ± 3
C1=CO[SiH2]C1.C[C@@H]1C(=S)[C@H]1Br>>CC1=C(S[C@@H]2CC[SiH2]O2)[C@H]1Br  119 ± 3  -85 ± 3
C/C=C\C1NN1.C[Si](C)(N)S>>CC(CC1NN1)S[Si](C)(C)N  202 ± 3  -89 ± 3
C1NC[SiH2]1.C[NH+]1N[BH-]1C=O>>C[NH+]1N[BH-]1CO[SiH]1CNC1  119 ± 3  -182 ± 3
CC1C=C(F)N1.O=C=C(Br)C=O>>C[C@@H]1N=C(F)[C@H]1C(Br)(C=O)C=O  182 ± 4  -151 ± 4
BCC#N.CPC(C)C>>BCC(=N)C(C)(C)PC  384 ± 3  -20 ± 3
CCOC(N)O.S=C1NCSN1>>CCO[C@@H](O)N[C@]1(S)NCSN1  146 ± 4  +7 ± 4
CON(C)PC.O=C1C=COC1>>CON(CC1(O)C=COC1)PC  341 ± 4  -34 ± 4
C=CCP(C)O.CC(=O)N=S>>C=CCP(C)OS/N=C(/C)O  -3 ± 9  -114 ± 9
CCC#CCC.N#CC1CN1>>CC/C=C(\CC)N=C=C1CN1  207 ± 3  +26 ± 3
C=C1CNP1.NC1=CCOS1>>C[C@@]1([C@H]2COSC2=N)CNP1  113 ± 3  -153 ± 3